[2+2] cycloaddition, calculated (gas phase, no zero-point energy; relative to separate molecules; closed-shell steps only)

(barrier, reaction energy; kcal/mol)
- C#C.C#N → C1=CN=C1: 70.0 ± 0.3, 21.9 ± 0.3
- C#CC(=C)C.C=P(C)(C)C → C=C(C)C1=CP(C)(C)(C)C1: 23.3 ± 0.7, -29.0 ± 0.7
- C#CC(C)(C)C.O=CO → CC(C)(C)C1=COC1O: 60.9 ± 0.4, 0.7 ± 0.4
- C#CBr.O=CO → OC1C=C(Br)O1: 50.0 ± 0.5, -7.1 ± 0.4
- C#CCOC.O=CO → COCC1=CC(O)O1: 55.3 ± 0.3, -2.8 ± 0.3
- C#C.O=CO → OC1C=CO1: 56.5 ± 0.2, -0.3 ± 0.2